Computed reactions, easiest found (electronic energies, gas phase; relative to separate molecules; products apart, ions in contact; closed-shell steps only; machine-learned potential)

C=C1NCC(F)=C1CN
* C=c1[nH]cc(F)c1=C.N, barrier 301 ± 3 kJ/mol, reaction energy +62 ± 3 kJ/mol
* Cc1[nH]cc(F)c1CN, barrier 309 ± 3 kJ/mol, reaction energy -66 ± 3 kJ/mol


[BH3-][s+]1cccc1CC(N)=O
* NC(=O)CC12[BH2-][S+]1CC=C2, barrier 239 ± 3 kJ/mol, reaction energy -38 ± 3 kJ/mol


N[SiH](C=O)CN=O
* C=NO[SiH](N)C=O, barrier 92 ± 2 kJ/mol, reaction energy -151 ± 2 kJ/mol
* N[Si@H]1C=NO[C@H]1O, barrier 129 ± 2 kJ/mol, reaction energy -83 ± 2 kJ/mol
* C=NO[C@H]1O[Si@H]1N, barrier 153 ± 2 kJ/mol, reaction energy -59 ± 2 kJ/mol
* N/[Si](=C\[O-])C[NH+]=O, barrier 179 ± 2 kJ/mol, reaction energy +93 ± 9 kJ/mol
* N[SiH](C=O)/C=N\O, barrier 220 ± 2 kJ/mol, reaction energy -58 ± 2 kJ/mol


NC/[O+]=C/C=C\O
* [NH2+]=COC/C=C\O, barrier 209 ± 2 kJ/mol, reaction energy -45 ± 2 kJ/mol


C/C(C(=O)C#N)=C(/N)Br
* Br.CC(=C=N)C(=O)C#N, barrier 204 ± 3 kJ/mol, reaction energy +117 ± 3 kJ/mol
* C#N.CC(=C=O)C(=N)Br, barrier 209 ± 3 kJ/mol, reaction energy +109 ± 3 kJ/mol
* CC1=C(Br)NC(=N)C1=O, barrier 242 ± 3 kJ/mol, reaction energy -1 ± 3 kJ/mol


CC(=O)SCC[NH3+]
* C=C(O)SCC[NH3+], barrier 301 ± 2 kJ/mol, reaction energy +89 ± 2 kJ/mol
* C.[NH3+]CC1SC1=O, barrier 432 ± 2 kJ/mol, reaction energy +186 ± 2 kJ/mol


C[C@H](F)C(=C=S)[C@H](C)S
* C[C@H](F)[C@]1(C=S)S[C@H]1C, barrier 167 ± 9 kJ/mol, reaction energy -16 ± 3 kJ/mol
* CC(F)C#CS.CC=S, barrier 202 ± 3 kJ/mol, reaction energy +171 ± 3 kJ/mol
* C[C@H](F)[C@H](C#[S+])[C@H](C)[S-], barrier 212 ± 3 kJ/mol, reaction energy +188 ± 9 kJ/mol
* C[C@H](F)[C@H]1C(=S)S[C@H]1C, barrier 226 ± 3 kJ/mol, reaction energy -59 ± 3 kJ/mol
* C=CC(=C=S)C(C)S.F, barrier 236 ± 3 kJ/mol, reaction energy +59 ± 3 kJ/mol
* C=CC(=C=S)C(C)F.S, barrier 257 ± 9 kJ/mol, reaction energy +85 ± 3 kJ/mol


CCCN(C)Cl
* CC/C=N/C.Cl, barrier 225 ± 9 kJ/mol, reaction energy -51 ± 2 kJ/mol
* C=NCCC.Cl, barrier 229 ± 9 kJ/mol, reaction energy -36 ± 2 kJ/mol
* CCCNCCl, barrier 288 ± 2 kJ/mol, reaction energy -112 ± 2 kJ/mol
* CCN(C)CCl, barrier 288 ± 2 kJ/mol, reaction energy -95 ± 2 kJ/mol


CC1ONSC1(O)O
* CC(ONS)C(=O)O, barrier 142 ± 2 kJ/mol, reaction energy -31 ± 2 kJ/mol
* CC1ONSC1=O.O, barrier 183 ± 2 kJ/mol, reaction energy +13 ± 2 kJ/mol


C[C@@H](CN)OS[C@H](C)N=O
* CC(=S)N=O.CC(O)CN, barrier 211 ± 3 kJ/mol, reaction energy +21 ± 9 kJ/mol
* C/C(=N/O)SOC(C)CN, barrier 242 ± 3 kJ/mol, reaction energy -67 ± 3 kJ/mol
* C/C(=N\O)SOC(C)CN, barrier 271 ± 3 kJ/mol, reaction energy -77 ± 3 kJ/mol


CSNC#CN.N=CC(O)=S
* CSN=C=C(N)C(N)C(O)=S, barrier 53 ± 3 kJ/mol, reaction energy -154 ± 3 kJ/mol
* CSN[C@]1([C]N)N[C@H]1C(O)=S, barrier 59 ± 3 kJ/mol, reaction energy -15 ± 3 kJ/mol
* CSNC(=C=N)C(N)C(O)=S, barrier 77 ± 3 kJ/mol, reaction energy -123 ± 3 kJ/mol
* CSNC(=C=[NH2+])N/C=C(\O)[S-], barrier 91 ± 3 kJ/mol, reaction energy -22 ± 3 kJ/mol


C/C(O)=C/[C@H](C)[C@@H](S)Br
* Br.C/C(O)=C/C(C)C=S, barrier 147 ± 3 kJ/mol, reaction energy +93 ± 3 kJ/mol
* C/C=C/C(C)O.S=CBr, barrier 200 ± 3 kJ/mol, reaction energy +127 ± 3 kJ/mol
* C[C@H]1C[C@](C)(O)S[C@H]1Br, barrier 211 ± 3 kJ/mol, reaction energy -50 ± 3 kJ/mol
* C/C=C/C(C)=O.SCBr, barrier 250 ± 3 kJ/mol, reaction energy +64 ± 3 kJ/mol
* C/C=C\C(C)=O.SCBr, barrier 276 ± 3 kJ/mol, reaction energy +74 ± 3 kJ/mol
* CC(=O)C[C@H](C)[C@@H](S)Br, barrier 281 ± 3 kJ/mol, reaction energy -33 ± 3 kJ/mol
* C/C(O)=C/C(C)=C\Br.S, barrier 317 ± 9 kJ/mol, reaction energy +79 ± 3 kJ/mol
* C.C[C@@H](C=C=O)[C@@H](S)Br, barrier 387 ± 3 kJ/mol, reaction energy +78 ± 3 kJ/mol